Retro-[2+2] cycloaddition, calculated (gas phase, no zero-point energy; products apart; closed-shell steps only; from a machine-learned potential)

(reaction energy; kJ/mol)
C[C@@]1(CF)[C@@H]2CO[C@@H]21 | C=O.CC1(CF)C=C1 | 126 ± 2
COC1(O)CCC1=O | C=C.COC(O)=C=O | 220 ± 1
C[C@@H](C=O)[C@@]1(C)OCS1 | C=O.CC(=S)C(C)C=O | 46 ± 3
C=C(N=O)C1(Br)CCC1=O | C=C(Br)C(=C)N=O.C=C=O | 113 ± 3
N#COC(=O)C1CCC1 | C=C.C=CC(=O)OC#N | 97 ± 3
N=C(O)C1BSC1 | B=S.C=CC(=N)O | 59 ± 2
O[C@@H]1[C@@H](S)O[C@]12C[C@H](F)CO2 | O/C=C1\CC(F)CO1.O=CS | 49 ± 3
CO[C@@H]1O[C@@H](C)[C@@H]1O | CC=O.CO/C=C\O | 58 ± 1
C[C@@H]1O[C@H](CN)C1(C)C | CC(C)=CCN.CC=O | 37 ± 3
C[C@@H]1CO[C@@]1(C)C=O | C/C=C(\C)C=O.C=O | 30 ± 1
C=C(N=O)C1(Br)CCC1=O | C=C.C=C(N=O)C(Br)=C=O | 117 ± 3
CN1NP(CN)O1 | CN=O.N=PCN | 66 ± 2